Calculated reactions, lowest barriers found (gas phase, electronic energies; relative to separate molecules; products apart, ions in contact; closed-shell steps only; from a machine-learned potential)

From C=C(Br)C(=O)CC
* C=C.CC(Br)=C=O, barrier 66.3 ± 0.5 kcal/mol; energy change +36.0 ± 0.5 kcal/mol
* CC1(Br)CCC1=O, barrier 66.9 ± 2.1 kcal/mol; energy change +0.1 ± 0.5 kcal/mol
* C=C(Br)/C(O)=C/C, barrier 73.3 ± 0.5 kcal/mol; energy change +8.9 ± 0.5 kcal/mol
* Br.C#CC(=O)CC, barrier 78.0 ± 0.5 kcal/mol; energy change +34.3 ± 0.6 kcal/mol
From C=C/C=C(\C)CCC=C
* C=CCCC(=C)/C=C\C, barrier 41.7 ± 0.4 kcal/mol; energy change +3.6 ± 0.4 kcal/mol
* C=CC1CCCCC1=C, barrier 51.6 ± 0.4 kcal/mol; energy change -17.1 ± 0.4 kcal/mol
* C=CC1CCCC=C1C, barrier 66.6 ± 0.4 kcal/mol; energy change -18.8 ± 0.4 kcal/mol
From BC1C=CC1.CCC(C)(N)S
* CCC(C)=N.[SH2+][BH2-]C1C=CC1, barrier 33.7 ± 0.8 kcal/mol; energy change +3.8 ± 0.8 kcal/mol
* CC.CC(=[NH2+])S[BH2-]C1C=CC1, barrier 70.0 ± 0.8 kcal/mol; energy change -13.1 ± 0.8 kcal/mol
From CCC1(C(=O)/C=N/N)CO1
* CCC(C=O)C(=O)/C=N/N, barrier 56.5 ± 2.1 kcal/mol; energy change -22.6 ± 0.7 kcal/mol
* CCC1(C(=O)C#N)CO1.N, barrier 58.4 ± 0.7 kcal/mol; energy change -12.5 ± 0.7 kcal/mol
* C/C=C(\CO)C(=O)/C=N/N, barrier 64.2 ± 0.7 kcal/mol; energy change -13.7 ± 0.7 kcal/mol
* CCC1(C(O)=C=NN)CO1, barrier 64.5 ± 0.7 kcal/mol; energy change +27.6 ± 0.7 kcal/mol
* CCC1(C(=O)/C=N/N)[CH-][OH+]1, barrier 75.1 ± 0.7 kcal/mol; energy change +61.8 ± 0.7 kcal/mol
From C[BH-]1SC2=NC(=S)C2CC1=[NH2+]
* C[BH-]1SC2=NC(S)=C2CC1=[NH2+], barrier 75.3 ± 0.8 kcal/mol; energy change +36.6 ± 0.8 kcal/mol
From CC1=CCCC[C@@H](C)[C@]1(N)Cl
* CC1=CCCCC(C)C1=[NH2+].[Cl-], barrier 16.4 ± 0.8 kcal/mol; energy change +3.2 ± 0.8 kcal/mol
* CC1=C(Cl)C(C)CCC=C1.N, barrier 64.5 ± 0.8 kcal/mol; energy change +14.7 ± 0.8 kcal/mol
* C=C[C@@H](C)C(N)(Cl)[C@H](C)C=C, barrier 73.5 ± 0.8 kcal/mol; energy change +21.3 ± 0.8 kcal/mol
* C/C=C/CCCC(C)C(=N)Cl, barrier 118.1 ± 0.8 kcal/mol; energy change +13.0 ± 0.8 kcal/mol
From CC1(OCO)O/C1=C(/P)Br
* CC(OCO)C(=O)C(=P)Br, barrier 22.6 ± 0.7 kcal/mol; energy change -21.4 ± 0.7 kcal/mol
From C1CN2CC2N1.CN1N/C1=N/F
* CN(N)/C(=N/F)N1CCN2CC21, barrier 47.5 ± 0.8 kcal/mol; energy change -44.5 ± 0.9 kcal/mol
From CC(=S)SN=O.CC/C=C/CC
* C/C=C/[C@@H](CC)S[C@@H](C)SN=O, barrier 20.2 ± 0.9 kcal/mol; energy change -18.3 ± 0.9 kcal/mol
* C=C(S)SN=O.CC/C=C/CC, barrier 50.3 ± 0.8 kcal/mol; energy change +8.3 ± 0.9 kcal/mol
From CSC(O)N=C(C)C
* C=S.CC(C)/N=C/O, barrier 39.5 ± 0.6 kcal/mol; energy change +20.8 ± 0.6 kcal/mol
* CC(C)=NC=O.CS, barrier 41.4 ± 0.6 kcal/mol; energy change +8.9 ± 0.6 kcal/mol
* CC(C)=N.CSC=O, barrier 42.1 ± 0.6 kcal/mol; energy change +4.9 ± 0.6 kcal/mol
* C=S.CC(C)/N=C\O, barrier 46.0 ± 0.6 kcal/mol; energy change +24.8 ± 0.6 kcal/mol
* C=C(C)/N=C\O.CS, barrier 47.9 ± 0.6 kcal/mol; energy change +16.4 ± 0.6 kcal/mol
* C=C(C)/N=C/SC.O, barrier 54.9 ± 0.6 kcal/mol; energy change +12.0 ± 0.6 kcal/mol
* C=C(C)NC(O)SC, barrier 69.0 ± 0.6 kcal/mol; energy change +5.1 ± 0.6 kcal/mol
From C/C=N/OC(N)(NC)OC
* CCN=O.CNC(=N)OC, barrier 40.6 ± 0.7 kcal/mol; energy change +20.9 ± 0.7 kcal/mol
* C/C=N/OC(=N)NC.CO, barrier 42.5 ± 0.7 kcal/mol; energy change +8.8 ± 0.7 kcal/mol
* C=CNOC(N)(NC)OC, barrier 70.8 ± 0.7 kcal/mol; energy change +13.0 ± 0.7 kcal/mol
From CCCC(N)/C(=C/N)CCl
* CCC[C@@H](N)[C@H](C=N)CCl, barrier 73.8 ± 0.7 kcal/mol; energy change +2.9 ± 0.7 kcal/mol
* CC/C=C/C(=C/N)CCl.N, barrier 75.6 ± 0.7 kcal/mol; energy change +11.7 ± 0.7 kcal/mol
* N[C@@H]1CCC[C@@H](N)C1CCl, barrier 100.2 ± 0.7 kcal/mol; energy change -13.8 ± 0.7 kcal/mol
* C[C@@H]1C[C@@H](N)[C@H](CCl)[C@H]1N, barrier 101.5 ± 0.7 kcal/mol; energy change -13.0 ± 0.7 kcal/mol
* CCC.N=C/C(=C/N)CCl, barrier 101.7 ± 0.7 kcal/mol; energy change +12.1 ± 0.7 kcal/mol